Calculated barriers (electronic energies, gas phase; machine-learned potential, ±0.8 kcal/mol)

Reactions of C[C@@H]1C[C@@]1(F)/C(F)=N/C(=O)O

| product | barrier (kcal/mol) | kind |
|---|---|---|
| C[C@@H]1C[C@@]1(F)C(=N)F.O=C=O | 42.3 | loss of carbon dioxide |
| C[C@@H]1[C@H]2[C@]1(F)[C@@]2(F)N=C(O)O | 62.0 |  |